Isomers, calculated energies in kcal/mol (gas phase, no zero-point energy; best shapes found)

CCCC(C)/N=C/C=C(O)O  0.0
C[C@@H]1CCC[C@@H]2CN1C2(O)O  12.6 ± 0.8
CCCC(C)/N=C\C=C(O)O  15.6 ± 0.8
CCCC(C)N1C=CC1(O)O  35.0 ± 0.8

O=C1NCOC1=S  0.0
O=CNC(=O)C=S  2.4 ± 0.5
OC1=NCOC1=S  2.6 ± 0.5
O=C=NCOC=S  7.8 ± 0.5
C=[NH+]C(=O)C(=O)[S-]  35.6 ± 0.5

O=C(CCCl)[SiH2]O  0.0
O[SiH2]/C(O)=C\CCl  5.8 ± 0.5
OC1(CCCl)O[SiH2]1  32.2 ± 0.5

O=C1CCPC1  0.0
C=C1CCPO1  5.1 ± 0.4
C=POC(=C)C  19.3 ± 0.4
C=C=CCPO  29.9 ± 0.4
C#CCCPO  32.5 ± 0.4
CC1=[O+][P-]CC1  33.3 ± 2.0

C=NCCC(=O)N=C  0.0
C=NC(=O)C(C)N=C  0.7 ± 0.6
C=NC/C=C(\O)N=C  9.5 ± 0.6
C=NC/C=C(/O)N=C  14.6 ± 0.6
C=NC(=O)C1CN1C  14.8 ± 0.6
C=N/C(O)=C1/CN1C  39.2 ± 0.6

C=NCCSP(N=C)C1CS1  0.0
C=NCCSP(CC=S)N=C  1.7 ± 0.8
C=NCCSP(/C=C/S)N=C  1.8 ± 0.8
C=NCCSP(/C=C\S)N=C  3.2 ± 0.8